Computed reactions and their energies (gas phase, electronic energies; closed-shell steps only; ±3 kJ/mol)

reaction, reaction energy (kJ/mol)
C=C(NC)N(N)C(C)=O >> CNC1(C)NN1C(C)=O  52
C=C(NC)N(N)C(C)=O >> C=C(O)N(N)C(=C)NC  104